Lowest calculated barriers found (electronic energies, gas phase; reactants and products apart; closed-shell steps only; from a machine-learned potential)

product, reaction energy, barrier (kJ/mol)

Reactions of CN(O)OC1CCC1
CN=O.OC1CCC1	-18 ± 2	171 ± 2
C=NOC1CCC1.O	-91 ± 2	212 ± 2  (loss of water)
C1=CCC1.CN(O)O	99 ± 2	299 ± 2

---

Reactions of C[C@@]1(C(=O)O)C=CC[C@@H](S)C1
CC1=CCCC(S)C1.O=C=O	-25 ± 3	194 ± 3  (loss of carbon dioxide)
C=CCC(C)(CC=S)C(=O)O	98 ± 3	250 ± 3
C[C@]1(C(=O)O)C[C@H]2C[C@@H](C1)S2	26 ± 3	251 ± 9
CC1=CC=CC(S)C1.O=CO	107 ± 3	281 ± 3  (loss of formic acid)
C[C@]12C[C@H](S)C[C@H](C1)OC2=O	-30 ± 3	325 ± 9
C[C@H]1C=CC[C@@H](S)C1.O=C=O	-16 ± 3	326 ± 3  (loss of carbon dioxide)
C/C=C\C(C)(CC=S)C(=O)O	106 ± 3	354 ± 3

---

Reactions of C#CC(C)(C=C)OCC=O
C=C=C(C)C=C.O=CC=O	14 ± 2	173 ± 2
C#C/C(C)=C/C.O=CC=O	19 ± 2	189 ± 2

---

Reactions of CCC(C)(C)OCCNC
C=C(C)CC.CNCCO	69 ± 3	285 ± 3
CCC(C)C.CNCC=O	36 ± 3	381 ± 9
C.C/C=C(\C)OCCNC	84 ± 3	395 ± 9  (loss of methane)
C.C/C=C(/C)OCCNC	81 ± 3	471 ± 3  (loss of methane)

---

Reactions of C#CCOC.CC(C)CSN
C=C(COC)CC(C)CSN	-175 ± 3	279 ± 9  (addition)
COCC(=N)CC(C)(C)CS	-219 ± 3	283 ± 9

---

Reactions of NCCC1=C2OC12
C#CCCN.[C-]#[O+]	-259 ± 2	127 ± 2  (loss of carbon monoxide)